Calculated reactions, lowest barriers found (electronic energies, gas phase; reactants and products apart; closed-shell steps only)

From N=CC1(C=O)NON(N)CO1
→ N=CC1(C=O)OCN(N)[NH+]1[O-]: barrier 103 ± 9 kJ/mol, energy change 2 ± 3 kJ/mol  ([1,2] shift of a group)
→ N=CC(C=O)(N[O-])OCN=[NH2+]: barrier 111 ± 9 kJ/mol, energy change 70 ± 9 kJ/mol  (ring opening)
→ N[C@@H]1N2ON(N)CO[C@@]12C=O: barrier 191 ± 3 kJ/mol, energy change 67 ± 3 kJ/mol
→ N=CC(C=O)(NO)OCN=N: barrier 191 ± 3 kJ/mol, energy change -47 ± 3 kJ/mol

* * *

From CC[C@@H](Cl)[C@@H](O)/C=C\N=O
→ CC[C@@H](Cl)[C@H]1O[C@H]1/C=[NH+]/[O-]: barrier 168 ± 9 kJ/mol, energy change 36 ± 3 kJ/mol
→ C/C=C/Cl.O=NC/C=C\O: barrier 274 ± 3 kJ/mol, energy change 105 ± 3 kJ/mol
→ CC[C@]1(Cl)ON=CC[C@@H]1O: barrier 313 ± 9 kJ/mol, energy change -102 ± 3 kJ/mol
→ O=NC[C@H]1CC[C@@H](Cl)[C@H]1O: barrier 353 ± 3 kJ/mol, energy change -57 ± 3 kJ/mol

* * *

From SCON1CCC1
→ C=S.ON1CCC1: barrier 188 ± 2 kJ/mol, energy change 86 ± 2 kJ/mol
→ C1CNC1.O=CS: barrier 245 ± 9 kJ/mol, energy change -100 ± 2 kJ/mol
→ C=CCNOCS: barrier 267 ± 9 kJ/mol, energy change -12 ± 2 kJ/mol
→ C=C.C=NOCS: barrier 274 ± 9 kJ/mol, energy change 48 ± 2 kJ/mol  (retro-[2+2] cycloaddition)

* * *

From NC1(F)CNCOC1
→ F.N=C1CNCOC1: barrier 185 ± 2 kJ/mol, energy change 63 ± 2 kJ/mol  (loss of hydrogen fluoride)
→ C=NCC(N)(F)CO: barrier 251 ± 2 kJ/mol, energy change 25 ± 2 kJ/mol
→ NC1(CF)CNCO1: barrier 266 ± 2 kJ/mol, energy change 19 ± 2 kJ/mol
→ OCC1(F)CNCN1: barrier 272 ± 2 kJ/mol, energy change -2 ± 2 kJ/mol
→ [NH3+]C1(F)[CH-]NCOC1: barrier 322 ± 2 kJ/mol, energy change 298 ± 2 kJ/mol  ([1,3] hydrogen shift)
→ N[C@@H]1COCN[C@@H]1F: barrier 325 ± 2 kJ/mol, energy change 9 ± 2 kJ/mol
→ FC1=COCNC1.N: barrier 337 ± 2 kJ/mol, energy change 94 ± 2 kJ/mol  (loss of ammonia)
→ COCNCC(=N)F: barrier 432 ± 2 kJ/mol, energy change 59 ± 2 kJ/mol

* * *

From C/C(=C/OCP)CS
→ C=P.CC(C=O)CS: barrier 169 ± 2 kJ/mol, energy change 28 ± 2 kJ/mol
→ C/C(=C/O)CS.C=P: barrier 233 ± 2 kJ/mol, energy change 56 ± 2 kJ/mol
→ CC1(COCP)CS1: barrier 245 ± 2 kJ/mol, energy change -4 ± 2 kJ/mol
→ C/C(=C/O)CSCP: barrier 270 ± 3 kJ/mol, energy change -50 ± 2 kJ/mol

* * *

From N[C@H](C#CC=O)[C@@H](N)O
→ NC=C=CC=O.NC=O: barrier 158 ± 3 kJ/mol, energy change -16 ± 3 kJ/mol
→ N.NC(C#CC=O)C=O: barrier 167 ± 3 kJ/mol, energy change 65 ± 3 kJ/mol  (loss of ammonia)
→ N=CC(N)C#CC=O.O: barrier 246 ± 3 kJ/mol, energy change 71 ± 3 kJ/mol  (loss of water)
→ N[C@@H](O)[C@@H]1NC1=C=CO: barrier 268 ± 3 kJ/mol, energy change 119 ± 3 kJ/mol
→ NC(=C=C=CO)C(N)O: barrier 270 ± 3 kJ/mol, energy change 42 ± 3 kJ/mol  ([1,5] hydrogen shift)

* * *

From C#CC(C=S)(OC)C(C)=O
→ C#C/C(=C\S)C(C)=O.C=O: barrier 157 ± 3 kJ/mol, energy change -18 ± 3 kJ/mol  (loss of formaldehyde)
→ C#C/C(=C/S)OC.C=C=O: barrier 178 ± 3 kJ/mol, energy change 80 ± 3 kJ/mol  (loss of ketene)
→ C=C=C(C=S)C(C)=O.C=O: barrier 181 ± 3 kJ/mol, energy change -11 ± 3 kJ/mol  (loss of formaldehyde)
→ C=C=C(C=S)OC.C=C=O: barrier 246 ± 3 kJ/mol, energy change 68 ± 3 kJ/mol  (loss of ketene)
→ C#CC1(OC)CSOC1=C: barrier 251 ± 9 kJ/mol, energy change 54 ± 3 kJ/mol

* * *

From CCCCC(O)NC
→ CCCCC=O.CN: barrier 165 ± 2 kJ/mol, energy change 55 ± 2 kJ/mol  (loss of methylamine)
→ CCCC/C=N/C.O: barrier 217 ± 2 kJ/mol, energy change 40 ± 2 kJ/mol  (loss of water)
→ CCC/C=C/NC.O: barrier 234 ± 2 kJ/mol, energy change 58 ± 2 kJ/mol  (loss of water)
→ CCCC.CNC=O: barrier 330 ± 2 kJ/mol, energy change -10 ± 2 kJ/mol
→ C/N=C/O.CCCC: barrier 417 ± 2 kJ/mol, energy change 38 ± 2 kJ/mol

* * *

From C=C1C=NC[Si@@H](C)[C@@H]1C
→ CC1=CN=C[Si@@H](C)[C@@H]1C: barrier 235 ± 3 kJ/mol, energy change 0 ± 3 kJ/mol  ([1,5] hydrogen shift)
→ C=[SiH]C/N=C\C(C)=C/C: barrier 242 ± 3 kJ/mol, energy change 196 ± 3 kJ/mol
→ CC1=CN2C[Si@]2(C)[C@@H]1C: barrier 245 ± 3 kJ/mol, energy change 37 ± 3 kJ/mol
→ C=C1[CH-][NH+]=C[Si@@H](C)[C@@H]1C: barrier 265 ± 3 kJ/mol, energy change 76 ± 3 kJ/mol  ([1,2] hydrogen shift)
→ C=C1C=N[Si@@H](CC)[C@@H]1C: barrier 373 ± 3 kJ/mol, energy change -56 ± 3 kJ/mol
→ C=[SiH]C/N=C\C(=C)CC: barrier 399 ± 3 kJ/mol, energy change 207 ± 3 kJ/mol

* * *

From CNC#CC#N.NOCPN
→ CNC=C=C=NP(N)CON: barrier 135 ± 9 kJ/mol, energy change -87 ± 3 kJ/mol  (addition)

* * *

From CC(C)OCC(N)S
→ CC(C)OCC([NH3+])[S-]: barrier 125 ± 2 kJ/mol, energy change 75 ± 2 kJ/mol  ([1,3] hydrogen shift)
→ CC(C)OCC=N.S: barrier 196 ± 2 kJ/mol, energy change 78 ± 2 kJ/mol  (loss of hydrogen sulfide)
→ CC(C)O/C=C/N.S: barrier 222 ± 2 kJ/mol, energy change 88 ± 2 kJ/mol  (loss of hydrogen sulfide)
→ CC(C)O.NC1CS1: barrier 249 ± 2 kJ/mol, energy change 53 ± 2 kJ/mol
→ C=CC.NC(S)CO: barrier 299 ± 2 kJ/mol, energy change 73 ± 2 kJ/mol  (loss of propene)
→ CC(C)OCC(N)=S.[H][H]: barrier 302 ± 2 kJ/mol, energy change 60 ± 2 kJ/mol  (loss of hydrogen)
→ COC(C)C.NC=S: barrier 390 ± 2 kJ/mol, energy change 42 ± 2 kJ/mol

* * *

From C=C=C(F)C(C)(C)C#N
→ CC(C)=C=NCC#CF: barrier 246 ± 3 kJ/mol, energy change 193 ± 3 kJ/mol  ([3,3] sigmatropic shift)
→ C=C(C)C#N.CC#CF: barrier 276 ± 3 kJ/mol, energy change 148 ± 3 kJ/mol
→ C#CC1(F)C(=N)C1(C)C: barrier 279 ± 3 kJ/mol, energy change 166 ± 3 kJ/mol
→ CC1(C)C2=NCC2=C1F: barrier 369 ± 3 kJ/mol, energy change 253 ± 3 kJ/mol